Loss of methane, calculated reaction energy (gas phase, electronic energies; products apart; closed-shell steps only; ±3 kJ/mol)

reaction energy in kJ/mol
CC(C)(O)C(C)(C)C(=O)C[SiH3] | C.CC(=O)C(C)(C)C(=O)C[SiH3] | +32
COCNC(C)(C)C=O | C.CC(C)(C=O)NC=O | -80
C#CCC(C)C(F)=C(C)C | C.C#CC/C=C(\F)C(=C)C | +82
CC/C(=C(\N)F)C(N)[SiH3] | C.C=C(C(=N)F)C(N)[SiH3] | +33
C/N=C(\C)CC(C)S | C.C/N=C1/CC(C)S1 | +36
[BH3-]/[O+]=C(/Cl)COC(C)=O | C.O=C1[BH2-][O+]=C(Cl)CO1 | 0